Calculated reactions, lowest barriers found (gas phase, no zero-point energy; reactants and products apart)

# C=C(N)OC(C)(OO)OO
  C/C(OO)=[O+]\[O-].CC(N)=O   barrier 23.1 ± 0.7 kcal/mol; reaction energy 16.9 ± 0.7 kcal/mol
  C=C(OO)OO.CC(N)=O   barrier 49.4 ± 0.7 kcal/mol; reaction energy 2.9 ± 0.7 kcal/mol

* * *

# C=C(C)CN=C=N.O
  C=C(C)C/N=C(/N)O   barrier 38.0 ± 0.6 kcal/mol; reaction energy -22.1 ± 0.6 kcal/mol  (addition)
  C=C(C)CNC(=N)O   barrier 40.1 ± 0.6 kcal/mol; reaction energy -24.1 ± 0.6 kcal/mol  (addition)
  CC(C)(O)CN=C=N   barrier 53.1 ± 0.6 kcal/mol; reaction energy -18.0 ± 0.6 kcal/mol  (addition)
  CC(CO)CN=C=N   barrier 61.6 ± 0.6 kcal/mol; reaction energy -11.8 ± 0.6 kcal/mol  (addition)

* * *

# C=CC(=C)C1=CCC1=S
  C=CC(=C)C(=C=S)C=C   barrier 29.6 ± 0.6 kcal/mol; reaction energy 0.9 ± 0.6 kcal/mol  (ring opening)
  C=C1[C@H](C)[C@]12C=CC2=S   barrier 68.1 ± 0.8 kcal/mol; reaction energy 22.9 ± 0.6 kcal/mol
  C=C1C2=C3C[C@H]2C[C@H]1S3   barrier 68.4 ± 0.7 kcal/mol; reaction energy 32.0 ± 0.6 kcal/mol
  C=C1C2=C3C[C@H]2[C@H]1CS3   barrier 69.2 ± 0.6 kcal/mol; reaction energy 44.3 ± 0.6 kcal/mol
  C=C/C(C)=C1\C=CC1=S   barrier 77.8 ± 0.7 kcal/mol; reaction energy -1.3 ± 0.6 kcal/mol  ([1,5] hydrogen shift)

* * *

# CNC.CS(=O)C1=CC(=O)NC1=O
  CN(C)C1(O)NC(=O)C=C1S(C)=O   barrier 29.1 ± 0.9 kcal/mol; reaction energy -5.3 ± 0.9 kcal/mol  (addition)
  C[N+](C)=S(C)(O)=C1C=C([O-])NC1=O   barrier 37.1 ± 0.9 kcal/mol; reaction energy 35.0 ± 0.9 kcal/mol  (addition)
  CNCC1C(=O)NC([O-])=C1[S+](C)O   barrier 55.6 ± 0.9 kcal/mol; reaction energy -16.2 ± 0.9 kcal/mol  (addition)

* * *

# C=P.COCCN=C=N
  COCCN(C#N)PC   barrier 17.3 ± 0.6 kcal/mol; reaction energy -36.9 ± 0.6 kcal/mol  (addition)
  C=PN(C=N)CCOC   barrier 38.1 ± 0.7 kcal/mol; reaction energy -32.5 ± 0.6 kcal/mol  (addition)
  C=PN/C=N/CCOC   barrier 39.6 ± 0.6 kcal/mol; reaction energy -31.0 ± 0.6 kcal/mol  (addition)
  C=P/C(N)=N\CCOC   barrier 54.9 ± 0.6 kcal/mol; reaction energy -21.4 ± 0.6 kcal/mol  (addition)
  C=PC(=N)NCCOC   barrier 58.5 ± 0.7 kcal/mol; reaction energy -26.4 ± 0.6 kcal/mol  (addition)
  COCC(N=C=N)PC   barrier 70.1 ± 0.6 kcal/mol; reaction energy -27.8 ± 0.6 kcal/mol  (addition)

* * *

# CC1=C(Cl)SSNCC1
  C/C(CC[NH+]=S)=C(/[S-])Cl   barrier 40.6 ± 2.1 kcal/mol; reaction energy 36.7 ± 2.1 kcal/mol  (ring opening)
  C/C(=C/C[NH2+][S-])C(=S)Cl   barrier 63.6 ± 0.6 kcal/mol; reaction energy 31.0 ± 0.7 kcal/mol
  C=C(C)C(=S)Cl.C=[NH+][S-]   barrier 65.6 ± 2.1 kcal/mol; reaction energy 44.2 ± 0.7 kcal/mol  (retro-[4+3] cycloaddition)
  C=C(CCNS)C(=S)Cl   barrier 66.9 ± 0.6 kcal/mol; reaction energy 22.4 ± 0.6 kcal/mol
  C=NSSC(Cl)=C(C)C   barrier 102.9 ± 0.6 kcal/mol; reaction energy 13.7 ± 0.6 kcal/mol

* * *

# O=C=C(Cl)C1(CO)CC1
  O=C1CCC(CO)=C1Cl   barrier 44.3 ± 0.7 kcal/mol; reaction energy -38.5 ± 0.6 kcal/mol  ([1,3] shift of a group)
  O=C[C@]1(Cl)[C@@H](O)C12CC2   barrier 47.4 ± 0.8 kcal/mol; reaction energy 8.2 ± 0.6 kcal/mol
  O=C1OCC2(CC2)C1Cl   barrier 47.6 ± 0.6 kcal/mol; reaction energy -33.5 ± 0.6 kcal/mol
  C=O.O=CC(Cl)=C1CC1   barrier 59.8 ± 0.6 kcal/mol; reaction energy 23.7 ± 0.6 kcal/mol  (loss of formaldehyde)
  O=C=C=C(CO)CCCl   barrier 69.8 ± 2.1 kcal/mol; reaction energy -0.7 ± 0.6 kcal/mol
  C=O.O=C=C(Cl)C1CC1   barrier 90.7 ± 0.6 kcal/mol; reaction energy 21.7 ± 0.6 kcal/mol  (loss of formaldehyde)

* * *

# CCOC(O)(S)N1CCC1
  CCOC(=O)N1CCC1.S   barrier 15.2 ± 0.7 kcal/mol; reaction energy -13.0 ± 0.7 kcal/mol  (loss of hydrogen sulfide)
  CCOC(O)([S-])[NH+]1CCC1   barrier 27.1 ± 0.7 kcal/mol; reaction energy 6.3 ± 0.7 kcal/mol  ([1,3] hydrogen shift)
  C1CNC1.CCOC(=O)S   barrier 32.9 ± 0.7 kcal/mol; reaction energy 0.4 ± 0.7 kcal/mol
  CCOC(=S)N1CCC1.O   barrier 37.8 ± 0.7 kcal/mol; reaction energy -8.1 ± 0.7 kcal/mol  (loss of water)
  CCO.O=C(S)N1CCC1   barrier 38.1 ± 0.7 kcal/mol; reaction energy -4.8 ± 0.7 kcal/mol  (loss of ethanol)